[3,3] sigmatropic shift: 6 computed examples (gas phase, electronic energies; closed-shell steps only)

barrier, reaction energy in kJ/mol
C=CCN(C)C1=C(O)CC1 | C=CCC1(O)CC/C1=N\C | 154 ± 3 | -58 ± 3
C=C(C)OC(C=O)CC | CC/C=C/OCC(C)=O | 188 ± 2 | 10 ± 2
C/C(S)=N\OC(C)(F)C=N | C/C(F)=C\NC(C)(S)N=O | 225 ± 3 | 99 ± 3
C=C[C@@H](Cl)[C@@H]1CCCC1=O | Cl/C=C\COC1=CCCC1 | 241 ± 3 | 93 ± 3
PC=C=NC/C=C1/CN1 | C=C[C@@]1([C@@H](P)C#N)CN1 | 93 ± 3 | -155 ± 3
C=C(C=O)C(C)O/C=C/O | C/C=C(\C=O)CC(O)C=O | 126 ± 2 | -96 ± 2